Calculated reactions (gas phase, electronic energies; from a machine-learned potential)

{
 "reactant": "[SiH3]OC1CCSN1",
 "reactions_kcal_mol": [
  {
   "product": "C1=NSCC1.O[SiH3]",
   "barrier": 48,
   "error": 1
  },
  {
   "product": "C1=CNSC1.O[SiH3]",
   "barrier": 53,
   "error": 1
  },
  {
   "product": "O=C1CCSN1.[SiH4]",
   "barrier": 68,
   "error": 1
  },
  {
   "product": "CCC1NS[SiH2]O1",
   "barrier": 71,
   "error": 2
  },
  {
   "product": "NC(CC=S)O[SiH3]",
   "barrier": 76,
   "error": 1
  },
  {
   "product": "CCS/N=C/O[SiH3]",
   "barrier": 99,
   "error": 1
  }
 ]
}